Lowest calculated barriers found (electronic energies, gas phase; reactants and products apart; closed-shell steps only)

Reactant: CC(=O)NS(C)(=O)=O.O=[N+]([O-])O
Product: CC(=O)[NH+]([O-])S(C)(=O)=O.O=NO
Barrier: 68 ± 1 kcal/mol
Reaction energy: 45 ± 1 kcal/mol


Reactant: C=CC(=C)C.CC(=O)CNC(C)=O
Product: C=CC(C)(C)OC(=C)NCC(C)=O
Barrier: 51 ± 1 kcal/mol
Reaction energy: 18 ± 1 kcal/mol


Reactant: C=C/C=C\OC.NCCC(N)=O
Product: CC/C=C\OC.N/C=C\C(N)=O
Barrier: 52 ± 2 kcal/mol
Reaction energy: -8 ± 1 kcal/mol

Reactant: C=C/C=C\OC.NCCC(N)=O
Product: C=CC(COC)OC(=N)CCN
Barrier: 54 ± 1 kcal/mol
Reaction energy: 6 ± 1 kcal/mol


Reactant: C[Si](C)(C)CC(N)=O.N
Product: C[Si](C)(C)CC(=N)O.N
Barrier: 29 ± 1 kcal/mol
Reaction energy: 11 ± 1 kcal/mol

Reactant: C[Si](C)(C)CC(N)=O.N
Product: C[Si](C)(C)CC(N)(N)O
Barrier: 47 ± 1 kcal/mol
Reaction energy: 6 ± 1 kcal/mol


Reactant: CC(=O)NCO.F
Product: CC(O)(F)NCO
Barrier: 20 ± 1 kcal/mol
Reaction energy: 3 ± 1 kcal/mol


Reactant: O=C1[C@H]2N[C@@H]12
Product: N=CC=C=O
Barrier: 31 ± 1 kcal/mol
Reaction energy: -51 ± 1 kcal/mol

Reactant: O=C1[C@H]2N[C@@H]12
Product: OC1=C2NC12
Barrier: 84 ± 1 kcal/mol
Reaction energy: 28 ± 1 kcal/mol